Easiest reactions found, calculated (gas phase, no zero-point energy; reactants and products apart; closed-shell steps only; from a machine-learned potential)

Reactant: CC#CC(N)C(C)C
Product: C=CC.CC=C=CN
Barrier: 63 ± 1 kcal/mol
Reaction energy: +26 ± 1 kcal/mol

Reactant: CC#CC(N)C(C)C
Product: C#CC.CC(C)C=N
Barrier: 79 ± 1 kcal/mol
Reaction energy: +21 ± 1 kcal/mol

Reactant: CC#CC(N)C(C)C
Product: C/C=C1/NC1C(C)C
Barrier: 91 ± 1 kcal/mol
Reaction energy: +8 ± 1 kcal/mol


Reactant: N#CN1NPC1Br
Product: N#C/N=C\Br.N=P
Barrier: 34 ± 2 kcal/mol
Reaction energy: -5 ± 1 kcal/mol

Reactant: N#CN1NPC1Br
Product: Br.N#CN1C=PN1
Barrier: 35 ± 1 kcal/mol
Reaction energy: +10 ± 1 kcal/mol

Reactant: N#CN1NPC1Br
Product: N#C[NH+]1N[P-]C1Br
Barrier: 58 ± 1 kcal/mol
Reaction energy: +50 ± 1 kcal/mol

Reactant: N#CN1NPC1Br
Product: N#CN1[NH2+]P[C-]1Br
Barrier: 75 ± 1 kcal/mol
Reaction energy: +62 ± 1 kcal/mol


Reactant: CCOC(N)(O)/C=C(/C)C=S
Product: CCO[C@@]1(N)C=C(C)[C@@H](S)O1
Barrier: 29 ± 1 kcal/mol
Reaction energy: -10 ± 1 kcal/mol

Reactant: CCOC(N)(O)/C=C(/C)C=S
Product: C/C(C=S)=C/C(N)=O.CCO
Barrier: 35 ± 1 kcal/mol
Reaction energy: -4 ± 1 kcal/mol

Reactant: CCOC(N)(O)/C=C(/C)C=S
Product: CCOC(=O)/C=C(/C)C=S.N
Barrier: 37 ± 1 kcal/mol
Reaction energy: -8 ± 1 kcal/mol

Reactant: CCOC(N)(O)/C=C(/C)C=S
Product: CCO/C(N)=C/C(C)=C=S.O
Barrier: 52 ± 1 kcal/mol
Reaction energy: +18 ± 1 kcal/mol

Reactant: CCOC(N)(O)/C=C(/C)C=S
Product: CCO[C@@]1(N)O[C@@H]1[C@@H](C)C=S
Barrier: 74 ± 1 kcal/mol
Reaction energy: +17 ± 1 kcal/mol


Reactant: CCCN(C)C1NO1
Product: CCCN(C)C(N)=O
Barrier: 42 ± 2 kcal/mol
Reaction energy: -79 ± 1 kcal/mol


Reactant: N/C=C/C=C/P.N=C[C@@H]1C[C@H]1N
Product: N[C@@H]1C=C[C@H](P)[C@H]([C@@H]2C[C@H]2N)N1
Barrier: 24 ± 1 kcal/mol
Reaction energy: -27 ± 1 kcal/mol

Reactant: N/C=C/C=C/P.N=C[C@@H]1C[C@H]1N
Product: N=C[C@H]1[C@H](N)[C@H]1[C@@H](N)/C=C\CP
Barrier: 56 ± 1 kcal/mol
Reaction energy: -14 ± 1 kcal/mol


Reactant: CC1(Cl)CCC1=C=O
Product: C/C(Cl)=C1\CCC1=O
Barrier: 56 ± 2 kcal/mol
Reaction energy: -8 ± 1 kcal/mol

Reactant: CC1(Cl)CCC1=C=O
Product: C=C(Cl)CCC#CO
Barrier: 60 ± 1 kcal/mol
Reaction energy: +26 ± 1 kcal/mol

Reactant: CC1(Cl)CCC1=C=O
Product: CC1(Cl)CC=C1C=O
Barrier: 84 ± 1 kcal/mol
Reaction energy: -1 ± 1 kcal/mol


Reactant: CCC1(S)PCCC1=O
Product: CC[C@@]12PCC[C@]1(O)S2
Barrier: 34 ± 1 kcal/mol
Reaction energy: +5 ± 1 kcal/mol

Reactant: CCC1(S)PCCC1=O
Product: CC[C@@]1(S)P2CC[C@]21O
Barrier: 62 ± 1 kcal/mol
Reaction energy: +24 ± 1 kcal/mol

Reactant: CCC1(S)PCCC1=O
Product: C=C.OC1=C(S)PCC1
Barrier: 62 ± 1 kcal/mol
Reaction energy: +32 ± 1 kcal/mol

Reactant: CCC1(S)PCCC1=O
Product: CCC(=S)C(=O)CCP
Barrier: 68 ± 1 kcal/mol
Reaction energy: +21 ± 1 kcal/mol

Reactant: CCC1(S)PCCC1=O
Product: CC/C(S)=P\CCC=O
Barrier: 70 ± 1 kcal/mol
Reaction energy: +24 ± 1 kcal/mol

Reactant: CCC1(S)PCCC1=O
Product: C/C=C(\S)PCCC=O
Barrier: 71 ± 1 kcal/mol
Reaction energy: +22 ± 1 kcal/mol

Reactant: CCC1(S)PCCC1=O
Product: CCC(=S)PCCC=O
Barrier: 73 ± 1 kcal/mol
Reaction energy: +21 ± 1 kcal/mol

Reactant: CCC1(S)PCCC1=O
Product: CCC1(S)PCC=C1O
Barrier: 73 ± 1 kcal/mol
Reaction energy: +10 ± 1 kcal/mol


Reactant: CCc1onnc1Br.[O-]/C=C1/C2=N[NH+]21
Product: CCC(=O)\C(Br)=N/N=C1N=[NH+]C/1=C\[O-]
Barrier: -3 ± 1 kcal/mol
Reaction energy: -73 ± 1 kcal/mol